Calculated barriers (gas phase, no zero-point energy; closed-shell steps only; from a machine-learned potential, ±0.8 kcal/mol)

reaction, barrier (kcal/mol)
CC/C(=N\C)C(C)(C)C(C)=O >> CC(C)=C(C)O.CC=C=NC  69
CC/C(=N\C)C(C)(C)C(C)=O >> C.C=NC(=C)C(C)(C)C(C)=O  81